Isomers, calculated energies in kcal/mol (electronic energies, gas phase; best shapes found; machine-learned potential, ±0.6 kcal/mol)

| isomer | energy |
|---|---|
| C=CC(=C=CCl)C=O | 0 |
| C/C=C(\Cl)C#CC=O | 0 |
| C/C=C(/C#CCl)C=O | 5 |
| C=C/C(C#CCl)=C\O | 11 |